Calculated reactions and barriers (gas phase, electronic energies; reactants and products apart; ±0.8 kcal/mol)

reactant: C/C([SH:1])=[C:2]1/CP1.C[C:3]1=[CH:4]N(S)C1
product: CC(=[S:1])[C@:2]1([C@H:4]2N(S)C[C@@H:3]2C)CP1
bonds: broken S1–H5; formed C2–C4, H5–C3
barrier: 16.8 kcal/mol
reaction energy: -43.9 kcal/mol

reactant: C/[C:1](S)=C1/C[PH:2]1.C[C:3]1=[CH:4]N(S)C1
product: C[C:1](S)(C1=[P:2]C1)[C:3]1(C)CN(S)[CH2:4]1
bonds: broken P2–H5; formed C1–C3, H5–C4
barrier: 29.1 kcal/mol
reaction energy: -25.6 kcal/mol

* * *

reactant: FC1=CO[NH:3]1.[C-]#[N+:2][C:1](=O)SN
product: NS[C:1](=O)[N:3]1OC=C1F.[C-]#[NH+:2]
bonds: broken C1–N2, N3–H4; formed C1–N3, N2–H4
barrier: 29.6 kcal/mol
reaction energy: -4.4 kcal/mol

reactant: FC1=CO[NH:3]1.NSC([N+]#[C-:1])=[O:2]
product: NS/C(=N/[C:1][N:3]1OC=C1F)[OH:2]
bonds: broken N3–H4; formed C1–N3, O2–H4
barrier: 34.2 kcal/mol
reaction energy: 2.4 kcal/mol

reactant: FC1=[CH:2][O:3]N1.NSC(=O)[N+]#[C-:1]
product: NSC(=O)/N=[c:1]1/[cH:2]c(F)[nH][o:3]1
bonds: broken C2–O3; formed C1–C2, C1–O3
barrier: 50.3 kcal/mol
reaction energy: -77.4 kcal/mol

reactant: FC1=CO[NH:4]1.NS[C:1](=O)[N+:2]#[C-:3]
product: FC1=CO[N:4]1[C:3]#[N:2].NS[CH:1]=O
bonds: broken C1–N2, N4–H5; formed C1–H5, C3–N4
barrier: 70.5 kcal/mol
reaction energy: -4.8 kcal/mol

* * *

reactant: CCC(=O)[C:1]1=C(C)[N:2]1N
product: CCC([O-])=[C:1]=C(C)[N:2]=[NH2+]
bonds: broken C1–N2
barrier: 8.0 kcal/mol
reaction energy: 3.4 kcal/mol

reactant: CCC(=O)C1=C([CH3:1])[N:2]1[NH2:3]
product: CCC(=O)C1=[N:2]C1=[CH2:1].[NH3:3]
bonds: broken C1–H4, N2–N3; formed N3–H4
barrier: 42.5 kcal/mol
reaction energy: -15.2 kcal/mol